Computed barriers for different R in [R]C1CO1 with methoxide (gas phase, electronic energies; relative to the pair in contact; lowest routes found; from a machine-learned potential)

R = 4-fluorophenyl: C[O-].Fc1ccc(C2CO2)cc1 → COCC([O-])c1ccc(F)cc1

barrier, kcal/mol
C[O-].NC1CO1 → COCC(N)[O-]: 16.8 ± 0.4
CCC1CO1.C[O-] → CCC([O-])COC: 8.8 ± 0.3
C1CO1.C[O-] → COCC[O-]: 7.4 ± 0.2
CN(C)C1CO1.C[O-] → COCC([O-])N(C)C: 5.3 ± 0.6
C[O-].Fc1ccc(C2CO2)cc1 → COCC([O-])c1ccc(F)cc1: 9.5 ± 0.9
COC1CO1.C[O-] → COCC([O-])OC: 10.2 ± 0.3
C#CCC1CO1.C[O-] → C#CCC([O-])COC: 7.6 ± 0.3